Calculated reactions, lowest barriers found (gas phase, electronic energies; relative to separate molecules; products apart, ions in contact; closed-shell steps only; machine-learned potential)

**CCN(O)C=N.COC=C1CC1**

| product | reaction energy (eV) | barrier (eV) |
|---|---|---|
| CCN(C=N)OC1(COC)CC1 | -0.96 ± 0.04 | 2.42 ± 0.04 |
| CCN(O)/C=N/C1(COC)CC1 | -1.22 ± 0.04 | 3.69 ± 0.04 |

**BC1=CC(C)(Cl)S1**

| product | reaction energy (eV) | barrier (eV) |
|---|---|---|
| C/C(Cl)=C\C1=[S+][BH2-]1 | -0.32 ± 0.02 | 1.08 ± 0.02 |
| C/C(Cl)=C/C1=[S+][BH2-]1 | -0.34 ± 0.02 | 1.43 ± 0.02 |
| BC1=CC(=C)S1.Cl | 0.71 ± 0.02 | 2.34 ± 0.02 |

**CSCSN.S=C1C=NPC1**

| product | reaction energy (eV) | barrier (eV) |
|---|---|---|
| C/[S+]=C/SN.[S-]C1=CNPC1 | 1.25 ± 0.09 | 1.60 ± 0.09 |
| CSCSNSC1C=NPC1 | -0.26 ± 0.03 | 1.97 ± 0.03 |

**N#C[C@@H]1C=CC[C@@H]1O**

| product | reaction energy (eV) | barrier (eV) |
|---|---|---|
| N=C=C/C=C\CC=O | 1.31 ± 0.02 | 1.98 ± 0.02 |
| C#N.OC1C=CC=C1 | 1.30 ± 0.02 | 2.69 ± 0.02 |
| N#CC1C=CC=C1.O | 0.48 ± 0.02 | 2.95 ± 0.03 |
| C=CCC(C#N)C=O | 0.50 ± 0.02 | 3.13 ± 0.02 |
| N#C[C@@H]1C[C@H]2C[C@@H]1O2 | 0.82 ± 0.02 | 3.89 ± 0.03 |

**CC[C@@]1(OCS)PNO[C@@H]1Cl**

| product | reaction energy (eV) | barrier (eV) |
|---|---|---|
| C=S.CC[C@@]1(O)PNO[C@@H]1Cl | 0.66 ± 0.03 | 1.89 ± 0.03 |

**C=C=CC(=O)C(N)(CC)CC**

| product | reaction energy (eV) | barrier (eV) |
|---|---|---|
| C#C/C=C(\O)C(N)(CC)CC | 0.25 ± 0.03 | 1.80 ± 0.03 |
| C=C=CC(=O)/C(=C\C)CC.N | 0.66 ± 0.03 | 3.02 ± 0.03 |
| C=C=CC(=O)C(=N)CC.CC | 0.76 ± 0.03 | 4.39 ± 0.03 |

**CC(C)(C)[NH2+]COO**

| product | reaction energy (eV) | barrier (eV) |
|---|---|---|
| CC(C)(C)CN.O=[OH+] | 3.05 ± 0.09 | 3.76 ± 0.09 |
| C.C#[O+].CC(C)=[NH2+].[OH-] | 2.02 ± 0.09 | 4.60 ± 0.03 |
| CC(C)(O)[NH2+]C[O-].[CH3+] | 1.74 ± 0.09 | 4.81 ± 0.10 |

**C=C(OCCC)C(C)OC**

| product | reaction energy (eV) | barrier (eV) |
|---|---|---|
| C=CC.COC(C)C(C)=O | 0.24 ± 0.02 | 2.21 ± 0.02 |
| C/C=C(/C)OCCC.C=O | 0.56 ± 0.02 | 2.27 ± 0.02 |
| CCCCC(=O)C(C)OC | -0.75 ± 0.02 | 3.19 ± 0.02 |
| C/C=C(\COC)OCCC | 0.20 ± 0.02 | 3.24 ± 0.02 |
| C=C=C(C)OC.CCCO | 1.38 ± 0.02 | 3.81 ± 0.02 |
| C=CC(C)OC.CCC=O | 0.47 ± 0.02 | 4.39 ± 0.02 |

**C/C=C/[C@@H]1NO[C@@H]1N**

| product | reaction energy (eV) | barrier (eV) |
|---|---|---|
| C/C=C/C(C=[NH2+])N[O-] | 1.30 ± 0.09 | 1.58 ± 0.09 |
| C/C=C/C(C=N)NO | -0.27 ± 0.02 | 2.45 ± 0.02 |

**NN1CC(S)(C=S)C=C1O**

| product | reaction energy (eV) | barrier (eV) |
|---|---|---|
| N[N+]1=C(O)CC([S-])(C=S)C1 | 0.44 ± 0.03 | 1.42 ± 0.03 |
| NN1CC(C=S)=CC1(O)S | 0.01 ± 0.03 | 1.53 ± 0.09 |
| N[N+]1=C(O)[C@@H]2SC[C@]2([S-])C1 | 0.56 ± 0.03 | 2.02 ± 0.09 |
| NN1CC(S)(C=S)CC1=O | -0.90 ± 0.03 | 2.48 ± 0.03 |
| O[C@@]12C[C@@](S)(C=S)CN1N2 | 0.39 ± 0.03 | 3.33 ± 0.03 |
| CN(N)/C(O)=C\C(=S)C=S | 0.50 ± 0.03 | 3.48 ± 0.03 |
| NNCC(S)(C=S)C=C=O | 0.81 ± 0.03 | 3.67 ± 0.03 |

**C/C=N/OC(N)(C=O)OC**

| product | reaction energy (eV) | barrier (eV) |
|---|---|---|
| C/C=N/OC(=N)C(O)OC | -0.15 ± 0.03 | 1.31 ± 0.03 |
| CO/C(N)=C/OC(C)N=O | 1.23 ± 0.03 | 1.75 ± 0.03 |
| CCN=O.COC(=N)C=O | 1.05 ± 0.03 | 2.20 ± 0.03 |
| C/C=N/O/C(N)=C/O.C=O | 1.02 ± 0.03 | 2.34 ± 0.03 |
| C/C=N/OC(=N)C=O.CO | 0.58 ± 0.03 | 2.48 ± 0.03 |

**C=C1OC(OC)=CCC1=O**

| product | reaction energy (eV) | barrier (eV) |
|---|---|---|
| C=C1OC(OC)=CC=C1O | 0.04 ± 0.02 | 2.93 ± 0.02 |
| C=CC1(OC)CC(=C=O)O1 | 1.69 ± 0.02 | 3.44 ± 0.02 |